Calculated relative energies of isomers, kcal/mol (gas phase, no zero-point energy; best shapes found)

CSN[C@@]1(C)NC[C@@H](C)O1 < CSN/C(C)=N\CC(C)O < [CH2-][SH+]N/C(C)=N\CC(C)O
0.0, 5.8 ± 0.7, 56.5 ± 0.7

CC1=NC=CC1=O < C=C1N=CC=C1O < CC1=C(O)C1C#N < CC1=C([O-])CC#[N+]1 < CC1=C(O)C=C=N1
0.0, 2.5 ± 2.1, 34.9 ± 2.1, 54.6 ± 2.1, 64.8 ± 2.1

NC(C=S)C(=O)F < O/C(F)=C\NC=S < O=C(F)[C@@H]1N[C@@H]1S < O/C(F)=C\N=C\S < O[C@]1(F)S[C@H]2N[C@H]21
0.0, 5.6 ± 0.5, 10.7 ± 0.5, 13.2 ± 0.5, 28.6 ± 0.5

C=CC(=C=O)C(C)(C)CC < C=CC#COC(C)(C)CC < CCC(C)(C)O[C]C1=CC1
0.0, 31.6 ± 0.5, 84.2 ± 0.5